Calculated barriers (electronic energies, gas phase; relative to separate molecules; closed-shell steps only; from a machine-learned potential)

reaction, barrier (kcal/mol)
CC(=O)CCN.CC(=O)O >> CC(=O)CCNC(C)=O.O  41.7 ± 0.7
CC(=O)CCN.CC(=O)O >> CC(=O)OC(C)=O.CCN  70.2 ± 0.7
C=CC=O.C=COC >> COC1CCC=CO1  19.5 ± 0.3
C=CC=O.C=COC >> COC1CC=COC1  30.3 ± 0.3
C=CC=O.C=COC >> CO[C@H]1CC[C@H]1C=O  44.0 ± 2.0
O=C/C=C/c1ccc(F)cc1.c1c[nH]cn1 >> O=C[C@H]1C=C2C=CC(F)=C[C@H]2[C@@H]2N=CN[C@H]12  37.1 ± 1.1
CS.NCC1CCC1 >> CCCC(CN)SC  70.7 ± 2.1
C=C/C=C/OC.CCN >> C/C=C\[C@H](OC)[C@H](C)N  52.0 ± 2.1
CC1=NCC1O.N#CC(Cl)Cl >> C[C@]1(C(=N)C(Cl)Cl)N=C[C@H]1O  38.6 ± 0.8
CC1=NCC1O.N#CC(Cl)Cl >> CC1=NCC1OC(=N)C(Cl)Cl  49.1 ± 0.8
C#[N+][O-].C=C(C)/C=C/C=O >> C=C(C)[C@H]1ON=C[C@@H]1C=O  14.5 ± 0.7
C#[N+][O-].C=C(C)/C=C/C=O >> CC1(/C=C/C=O)CC=NO1  15.8 ± 0.7
C#[N+][O-].C=C(C)/C=C/C=O >> [C-]#[N+]OC/C(C)=C/C=C\O  20.8 ± 0.7
C#[N+][O-].C=C(C)/C=C/C=O >> C=C(C)C1C=COC=NO1  30.2 ± 0.7
C=COC.N/C=C\C=O >> CO[C@H]1C[C@H](N)C=CO1  30.0 ± 0.6
C=COC.N/C=C\C=O >> CO[C@H](C)[C@@H](C=N)C=O  41.9 ± 0.6
C=COC.N/C=C\C=O >> CO[C@H](C)[C@H](C=N)C=O  43.2 ± 0.6
C=COC.N/C=C\C=O >> COCCC(C=N)C=O  52.6 ± 0.6
C=COC.N/C=C\C=O >> COC(C)N/C=C\C=O  57.1 ± 0.7
C=COC.N/C=C\C=O >> COCCN/C=C\C=O  77.6 ± 0.6
C=COC.N/C=C\C=O >> COC(C)/C(N)=C/C=O  87.9 ± 0.6
C=COC.N/C=C\C=O >> COCC/C(C=O)=C/N  105.2 ± 0.7
B.NCOc1ccccc1 >> BC1(OCN)C=CC=CC1  20.9 ± 0.7
CCO.CN >> CCNC.O  78.2 ± 0.4
CCO.CN >> CCCN.O  97.9 ± 2.0
O=C/C=C/Br.O=[O+][O-] >> O=C[C@H]1OOO[C@@H]1Br  7.0 ± 1.1
O=C/C=C/Br.O=[O+][O-] >> O=C(/C=C/Br)OOO  16.2 ± 2.2
O=C/C=C/Br.O=[O+][O-] >> O=C/C=C(/Br)OOO  33.0 ± 2.2
O=C/C=C/CC(=O)O >> C=CCC=O.O=C=O  48.0 ± 0.3
O=C/C=C/CC(=O)O >> O=C(O)/C=C\C=C/O  69.5 ± 0.3
O=C/C=C/CC(=O)O >> O=C/C=C/C=C(O)O  69.8 ± 0.3
O=C/C=C/CC(=O)O >> O=C(O)CC=C=CO  72.5 ± 0.3
O=C/C=C/CC(=O)O >> C/C=C/C=O.O=C=O  76.5 ± 0.3
O=C/C=C/CC(=O)O >> C=C/C=C\OC(=O)O  79.8 ± 0.3
O=C/C=C/CC(=O)O >> O=C[C@H]1C=C[C@@H](O)O1  85.3 ± 2.0